Calculated relative energies of isomers, kcal/mol (gas phase, electronic energies; best shapes found; from a machine-learned potential, ±0.6 kcal/mol)

C/N=C(\C)COc1ccccc1  0.0
CN/C(C)=C/Oc1ccccc1  3.2
C=C(C)N(C)C1C=CC=CC1=O  19.2

---

C=C1S[C@H]2CC[C@@H]1C2  0.0
C=C1S[C@H]2CCC[C@@H]12  9.9
C[C@H]1S[C@@H]2C=CC[C@H]12  11.0
CC(=S)C1C=CCC1  12.2
C=C(S)C1C=CCC1  15.6
C[C@]1(S)[C@H]2C=CC[C@H]21  21.8